Easiest reactions found, calculated (gas phase, no zero-point energy; products apart; closed-shell steps only; machine-learned potential)

Reactant: CC1(O)CC(=N)CS1
Product: CC(=O)CC(=N)CS
Barrier: 45.4 ± 0.6 kcal/mol
Reaction energy: 5.9 ± 0.6 kcal/mol

Reactant: CC1(O)CC(=N)CS1
Product: C=C(O)CC(=N)CS
Barrier: 57.1 ± 0.6 kcal/mol
Reaction energy: 14.7 ± 0.6 kcal/mol

Reactant: CC1(O)CC(=N)CS1
Product: C/C(O)=C\C(=N)CS
Barrier: 66.0 ± 0.6 kcal/mol
Reaction energy: 14.1 ± 0.6 kcal/mol

Reactant: CC1(O)CC(=N)CS1
Product: CC1(O)C=C(N)CS1
Barrier: 70.4 ± 0.6 kcal/mol
Reaction energy: 0.5 ± 0.6 kcal/mol

Reactant: CC1(O)CC(=N)CS1
Product: C.N=C1CSC(=O)C1
Barrier: 87.9 ± 0.6 kcal/mol
Reaction energy: 4.2 ± 0.6 kcal/mol

Reactant: CC1(O)CC(=N)CS1
Product: CC(=N)CSC(C)=O
Barrier: 88.5 ± 0.6 kcal/mol
Reaction energy: -2.2 ± 0.6 kcal/mol

Reactant: CSC(=S)CC(C)PN
Product: CS[C@H]1C[C@H](C)P(N)S1
Barrier: 35.4 ± 0.6 kcal/mol
Reaction energy: -25.6 ± 0.6 kcal/mol

Reactant: CSC(=S)CC(C)PN
Product: C=C(S)SC.C=CPN
Barrier: 57.0 ± 0.7 kcal/mol
Reaction energy: 36.9 ± 0.6 kcal/mol

Reactant: CSC(=S)CC(C)PN
Product: CS/C(S)=C/C(C)PN
Barrier: 64.6 ± 0.6 kcal/mol
Reaction energy: 10.2 ± 0.6 kcal/mol

Reactant: CSC(=S)CC(C)PN
Product: CCCC(=S)SC.N=P
Barrier: 97.7 ± 0.6 kcal/mol
Reaction energy: 32.0 ± 0.6 kcal/mol

Reactant: CB1OC(=S)OC[C@H]2C[C@@]12Br
Product: C=CCC1(Br)SC(=O)OB1C
Barrier: 47.9 ± 0.8 kcal/mol
Reaction energy: -31.3 ± 0.8 kcal/mol

Reactant: CB1OC(=S)OC[C@H]2C[C@@]12Br
Product: CB1O[C@]2(S)OC[C@H]3[C@@H]2[C@@]13Br
Barrier: 67.9 ± 0.8 kcal/mol
Reaction energy: -5.6 ± 0.8 kcal/mol

Reactant: CB1OC(=S)OC[C@H]2C[C@@]12Br
Product: Br.CB1OC(=S)OCC2C=C12
Barrier: 72.3 ± 0.8 kcal/mol
Reaction energy: 42.5 ± 0.8 kcal/mol

Reactant: CB1OC(=S)OC[C@H]2C[C@@]12Br
Product: CB1OC(=S)OCC/C=C\1Br
Barrier: 75.8 ± 0.8 kcal/mol
Reaction energy: -1.1 ± 0.8 kcal/mol

Reactant: CB1OC(=S)OC[C@H]2C[C@@]12Br
Product: CB1OC(=S)OC/C=C/C1Br
Barrier: 76.6 ± 0.8 kcal/mol
Reaction energy: 15.2 ± 0.8 kcal/mol

Reactant: CB1OC(=S)OC[C@H]2C[C@@]12Br
Product: CB1OC(=S)O/C=C\CC1Br
Barrier: 81.0 ± 0.8 kcal/mol
Reaction energy: -4.5 ± 0.8 kcal/mol

Reactant: CB1OC(=S)OC[C@H]2C[C@@]12Br
Product: C=C1CC1(Br)B(C)OC(O)=S
Barrier: 101.0 ± 0.8 kcal/mol
Reaction energy: 12.6 ± 0.8 kcal/mol

Reactant: CC1(C(O)=C=O)CO1
Product: CC1=C(O)C(=O)OC1
Barrier: 27.5 ± 0.3 kcal/mol
Reaction energy: -59.4 ± 0.3 kcal/mol

Reactant: CC1(C(O)=C=O)CO1
Product: C/C(C=O)=C(\O)C=O
Barrier: 33.6 ± 0.3 kcal/mol
Reaction energy: -39.5 ± 0.3 kcal/mol

Reactant: CC1(C(O)=C=O)CO1
Product: CC1=C(O)C(=O)CO1
Barrier: 41.6 ± 0.3 kcal/mol
Reaction energy: -44.5 ± 0.3 kcal/mol

Reactant: CC1(C(O)=C=O)CO1
Product: C=C(CO)C(O)=C=O
Barrier: 50.5 ± 0.3 kcal/mol
Reaction energy: -9.2 ± 0.3 kcal/mol

Reactant: CC1(C(O)=C=O)CO1
Product: CC1(O)CC(=O)C1=O
Barrier: 57.7 ± 2.1 kcal/mol
Reaction energy: -27.7 ± 0.3 kcal/mol

Reactant: CC1(C(O)=C=O)CO1
Product: CC1(C=O)CO1.[C-]#[O+]
Barrier: 62.7 ± 0.4 kcal/mol
Reaction energy: -16.8 ± 0.3 kcal/mol

Reactant: CCC(C)/C=C\N=O
Product: CC1CC=NOCC1
Barrier: 58.8 ± 2.1 kcal/mol
Reaction energy: -18.5 ± 2.1 kcal/mol

Reactant: C=C=NC(N)CC
Product: CC#N.CCC=N
Barrier: 24.2 ± 0.5 kcal/mol
Reaction energy: -9.4 ± 0.5 kcal/mol

Reactant: C=C=NC(N)CC
Product: C/C=C\N.CC#N
Barrier: 31.5 ± 0.5 kcal/mol
Reaction energy: -7.5 ± 0.5 kcal/mol

Reactant: C=C=NC(N)CC
Product: C/C=C/N.C=C=N
Barrier: 53.4 ± 0.6 kcal/mol
Reaction energy: 20.7 ± 0.5 kcal/mol

Reactant: C=C=NC(N)CC
Product: C=C.C=C/N=C/N
Barrier: 55.2 ± 0.5 kcal/mol
Reaction energy: 11.6 ± 0.5 kcal/mol